Loss of ketene: 10 computed examples (gas phase, no zero-point energy; products apart; closed-shell steps only; machine-learned potential)

(barrier, reaction energy; kcal/mol)
C=COC(O)C=C>>C/C=C\O.C=C=O  50.7 ± 0.3  5.6 ± 0.3
C=COC(C=C)c1cccs1>>C=C/C=C1\CC=CS1.C=C=O  53.4 ± 0.8  17.6 ± 0.8
C=COC(C#N)/C=C/C1CCC1>>C=C=O.N=C=C/C=C/C1CCC1  61.8 ± 0.9  21.9 ± 0.8
C=COC(/C=C/Cl)c1cccs1>>C=C=O.Cl/C=C/C=C1\CC=CS1  53.3 ± 0.8  17.2 ± 0.8
C=COC/C=C/CF>>C=C=O.C=CCCF  50.4 ± 0.6  2.6 ± 0.6
C=COC(/C=C/[SiH3])C1CCC1>>C=C=O.[SiH3]C/C=C/C1CCC1  48.4 ± 0.8  5.0 ± 0.8
C=COC(F)C=C>>C/C=C\F.C=C=O  55.9 ± 0.5  8.2 ± 0.5
C=COC(C=C)C(C)(C)C>>C/C=C/C(C)(C)C.C=C=O  48.3 ± 0.4  3.9 ± 0.4
C=COC(Br)/C=C/C=O>>C=C=O.O=CC/C=C/Br  55.3 ± 0.7  8.4 ± 0.6
C=COC(C=C)CCO>>C/C=C/CCO.C=C=O  50.2 ± 0.4  3.8 ± 0.4